Computed reactions and their energies (electronic energies, gas phase; reactants and products apart; ±3 kJ/mol)

reactant: CC(=O)O.CC(=O)OCCl
product: CC(=O)OC(C)(O)OCCl
reaction energy: 11 kJ/mol

reactant: CC(=O)O.CC(=O)OCCl
product: CC(=O)OC(C)=O.OCCl
reaction energy: 50 kJ/mol

reactant: CC(=O)O.CC(=O)OCCl
product: C=C(OCCl)OC(C)(O)O
reaction energy: 138 kJ/mol

reactant: C#[N+][O-].[SiH3]CCl
product: [SiH3]O/N=C\CCl
reaction energy: -224 kJ/mol

reactant: C#[N+][O-].[SiH3]CCl
product: [CH]N(O)[SiH2]CCl
reaction energy: -42 kJ/mol